Calculated reactions (gas phase, electronic energies; reactants and products apart; from a machine-learned potential, ±4 kJ/mol)

CCC(N)(Br)[NH2:4].N#CO[CH:1]1[O:2][S:3]1 → CCC(N)(Br)[NH2+:4][S-:3].N#CO[CH:1]=[O:2] (exchange): broken C1-S3, O2-S3; formed S3-N4; reaction energy -56 kJ/mol, barrier 107 kJ/mol

CCC(N)(Br)[NH2:3].O1SC1O[C:2]#[N:1] → CC[C@@](N)(Br)[NH:3][C:2](O[C@H]1OS1)=[NH:1] (addition): broken N3-H4; formed N1-H4, C2-N3; reaction energy -127 kJ/mol, barrier 196 kJ/mol